Calculated barriers (gas phase, no zero-point energy; closed-shell steps only; machine-learned potential)

{
 "reactant": "N[C@@]1(Cl)CC(S)=C[C@@H]1O",
 "reactions_kj_mol": [
  {
   "product": "[Cl-].[NH2+]=C1CC(S)=CC1O",
   "barrier": 96,
   "error": 3,
   "type": "dissociation"
  },
  {
   "product": "N[C@@]1(Cl)CC(=S)C[C@@H]1O",
   "barrier": 249,
   "error": 3,
   "type": "[1,3] hydrogen shift"
  },
  {
   "product": "NC1(Cl)C=CC(S)=C1.O",
   "barrier": 296,
   "error": 3,
   "type": "loss of water"
  },
  {
   "product": "O[C@H]1C[C@@]2(S)C[C@]1(Cl)N2",
   "barrier": 310,
   "error": 9
  }
 ]
}

* * *

{
 "reactant": "CC[SiH2]C(C)(C#N)N(C)C=O",
 "reactions_kj_mol": [
  {
   "product": "C=NC=O.CC[SiH2]C(C)=C=N",
   "barrier": 304,
   "error": 3
  },
  {
   "product": "CC[SiH2]C(C)=C=N.CN=C=O",
   "barrier": 342,
   "error": 3
  },
  {
   "product": "CC[SiH2]C(C)=C=NO/C=N/C",
   "barrier": 351,
   "error": 3,
   "type": "[3,3] sigmatropic shift"
  },
  {
   "product": "CN(C=O)C1(C)[SiH2]CCC1=N",
   "barrier": 429,
   "error": 3
  }
 ]
}